Easiest reactions found, calculated (gas phase, electronic energies; reactants and products apart)

C=C(CO)C(/C=C\O)CN

| product | barrier (kcal/mol) | reaction energy (kcal/mol) |
|---|---|---|
| C[C@@]1(CO)[C@@H](C=O)[C@H]1CN | 34.9 ± 0.7 | 0.5 ± 0.7 |
| C=C(/C=C/CO)CO.C=N | 58.7 ± 0.7 | 27.6 ± 0.7 |
| NC[C@H]1C[C@H](O)C/C1=C\O | 68.2 ± 2.1 | -13.2 ± 0.7 |
| C=C(CO)[C@H]1CN[C@@H](O)C1 | 72.5 ± 0.7 | -8.6 ± 0.7 |
| C#CCO.NC/C=C\CO | 85.3 ± 0.7 | 50.0 ± 0.7 |

* * *

[BH3-]/[O+]=C(\C=C)C[SiH3]

| product | barrier (kcal/mol) | reaction energy (kcal/mol) |
|---|---|---|
| BO/C(=C\C)C[SiH3] | 14.7 ± 0.5 | -35.3 ± 0.5 |

* * *

CC([BH2-]C(=O)OCS)(C=[NH2+])N=O

| product | barrier (kcal/mol) | reaction energy (kcal/mol) |
|---|---|---|
| CC([BH2-]/C(O)=[O+]/CS)(C=N)N=O | 22.9 ± 0.8 | 17.4 ± 0.8 |
| C/C(=N/O)[BH-](C=[NH2+])C(=O)OCS | 30.3 ± 0.9 | -26.9 ± 0.8 |

* * *

C1=C(C2CC2)C1.C=CC=C

| product | barrier (kcal/mol) | reaction energy (kcal/mol) |
|---|---|---|
| C1=CC[C@]2(C3CC3)C[C@@H]2C1 | 16.4 ± 0.4 | -67.0 ± 0.4 |
| C/C=C\CC1(C2=CC2)CC1 | 58.4 ± 0.4 | -23.3 ± 0.4 |

* * *

C1=C(c2ccccc2)C1.C=CC=C

| product | barrier (kcal/mol) | reaction energy (kcal/mol) |
|---|---|---|
| C1=CC[C@]2(c3ccccc3)C[C@@H]2C1 | 14.6 ± 0.5 | -65.6 ± 0.5 |
| C=C=CCC1(C2=CC2)C=CC=CC1 | 68.6 ± 0.5 | 28.7 ± 0.5 |

* * *

C=C(C)C1=CC1.C=CC=C

| product | barrier (kcal/mol) | reaction energy (kcal/mol) |
|---|---|---|
| C=C(C)[C@]12CC=CC[C@H]1C2 | 16.6 ± 0.4 | -64.7 ± 0.4 |
| C=C[C@H]1CCC(C)=C2C[C@@H]21 | 24.0 ± 0.4 | -41.7 ± 0.4 |
| C=C[C@H]1CCC(C)=C2C[C@H]21 | 24.5 ± 0.4 | -41.1 ± 0.4 |
| C=CC1C=C(C(=C)C)CC1 | 56.8 ± 2.0 | -70.6 ± 0.4 |